Computed reactant, transition state and product (gas phase, no zero-point energy; from a machine-learned potential, ±0.03 eV)

CCCCC(N)/C=C(\C)Br → C=C(Br)/C=C\CCCC.N (loss of ammonia)

26
reactant, positions in Å
C 2.27 0.83 3.15
C 1.48 1.19 1.90
C 0.57 0.06 1.44
C -0.21 0.41 0.18
C -1.21 -0.66 -0.24
N -0.51 -1.91 -0.55
C -2.04 -0.19 -1.41
C -1.64 -0.11 -2.68
C -0.32 -0.45 -3.28
Br -2.89 0.57 -3.96
H 2.91 1.66 3.47
H 1.60 0.59 3.98
H 2.91 -0.03 2.98
H 0.87 2.08 2.09
H 2.16 1.45 1.09
H 1.19 -0.83 1.27
H -0.13 -0.20 2.25
H -0.75 1.34 0.35
H 0.49 0.58 -0.65
H -1.91 -0.80 0.60
H -1.17 -2.60 -0.90
H -0.10 -2.30 0.29
H -3.05 0.14 -1.17
H 0.13 0.44 -3.72
H 0.33 -0.88 -2.53
H -0.46 -1.18 -4.09

26
transition state, 2.26 eV above the reactant
C 2.34 0.56 3.08
C 1.58 1.06 1.87
C 0.59 0.04 1.33
C -0.18 0.55 0.11
C -1.35 -0.31 -0.32
N -0.65 -1.82 -0.72
C -2.18 0.03 -1.44
C -1.65 0.07 -2.74
C -0.36 0.01 -3.21
Br -3.00 0.08 -4.11
H 3.04 1.31 3.45
H 1.66 0.31 3.89
H 2.91 -0.34 2.84
H 1.04 1.98 2.12
H 2.28 1.33 1.07
H 1.15 -0.87 1.09
H -0.12 -0.23 2.12
H -0.62 1.52 0.36
H 0.50 0.73 -0.72
H -1.95 -0.57 0.55
H -1.40 -2.50 -0.70
H 0.14 -2.15 -0.18
H -3.25 -0.09 -1.33
H 0.48 0.17 -2.55
H -0.38 -1.65 -1.70
H -0.16 -0.01 -4.27

26
product, +0.49 eV relative to the reactant
C 2.45 0.86 2.36
C 1.38 1.50 1.48
C 0.27 0.52 1.11
C -0.78 1.16 0.21
C -1.92 0.24 -0.10
N 0.23 -2.88 -0.41
C -2.19 -0.36 -1.27
C -1.39 -0.23 -2.49
C -0.07 -0.34 -2.62
Br -2.45 0.09 -4.05
H 3.23 1.58 2.62
H 2.01 0.49 3.29
H 2.92 0.02 1.85
H 0.94 2.36 1.99
H 1.84 1.88 0.56
H 0.70 -0.35 0.61
H -0.20 0.15 2.02
H -1.19 2.04 0.72
H -0.32 1.51 -0.71
H -2.60 0.04 0.72
H -0.59 -2.47 0.01
H 0.38 -3.77 0.05
H -3.09 -0.96 -1.36
H 0.52 -0.59 -1.75
H -0.02 -3.09 -1.37
H 0.42 -0.22 -3.57

Changing bonds at start, saddle and product (Å; atoms numbered as listed): C5–N6 1.47, 1.71, 3.80; C9–H25 1.09, 2.25, 3.01; N6–H25 2.38, 1.03, 1.01